Calculated relative energies of isomers, kcal/mol (electronic energies, gas phase; best shapes found; ±0.5 kcal/mol)

CO[C@]1(C)CCC[C@H]1O  0
COC(C)CCCC=O  7
CCCC(C)(C=O)OC  7

CCPCl  0
PCCCl  18
CC(P)Cl  19
Cl[PH2]1CC1  46

CC(=O)SC(C)/C(CF)=N\O  0
CC(=O)O/N=C(/CF)C(C)S  3
C[C@H]1S[C@@](C)(O)ON=C1CF  7
CC(=O)S[C@H](C)[C@@H](CF)N=O  17
C=C(O)S[C@H](C)[C@H](CF)N=O  38

C1=CPC[SiH2]1  0
C#CPC[SiH3]  37
[SiH3]CP1=CC=1  40
C1#[PH]C[SiH2]C1  59
[SiH3]CP1#CC1  87

O=CCCCF  0
CCC(F)C=O  1
O[C@H]1CC[C@@H]1F  11

CC(=S)N1CCOC1  0
CC/N=C(/C)SC=O  2
CC1=NCCOCS1  8
C/C=N/CCOC=S  13
C=C1NCCOCS1  15
C=C/N=C(/C)SCO  17
COC/C=N/C(C)=S  22
C=C=NCCOCS  38

C[C@H]1P[C@@H](CO)CCC1=O  0
C/C=P/C(CO)CCC=O  28
C/C=P\C(CO)CCC=O  29

O=CCP  0
C1CPO1  2
C=COP  6
O/C=C\P  6
OC1CP1  10

S=C/C(S)=N/CCl  0
SC1S/C1=N\CCl  10
SC1=CSN1CCl  19
S=C1C(S)N1CCl  21
[S-]C(=C=[SH+])NCCl  34

N#CC1=CCCNC1  0
C=CC1(C#N)CNC1  29
C=CC12CN(C1)C2=N  69